Calculated reaction energies (electronic energies, gas phase; from a machine-learned potential, ±0.6 kcal/mol)

reactant: C/C=C(\N=C(C)C)NC
product: CNC1=NC(C)(C)C1C
reaction energy: -2.2 kcal/mol

reactant: C/C=C(\N=C(C)C)NC
product: C=C(C)/N=C(\CC)NC
reaction energy: -4.5 kcal/mol

reactant: C/C=C(\N=C(C)C)NC
product: CC/C(N=C(C)C)=N/C
reaction energy: -6.2 kcal/mol

reactant: C/C=C(\N=C(C)C)NC
product: C=C(C)N/C(=C\C)NC
reaction energy: 5.2 kcal/mol

reactant: C/C=C(\N=C(C)C)NC
product: C/C=C1/NCC(C)(C)N1
reaction energy: -11.6 kcal/mol